Calculated reactions, lowest barriers found (electronic energies, gas phase; relative to separate molecules; from a machine-learned potential, ±0.8 kcal/mol)

product, barrier, reaction energy (kcal/mol)

From N#CC1=CS1.O[C]C1=C(O)C1
N#CC(=S)/C=C(/O)C1=C(O)C1	-6.3	-115.1